[R]C(C(=O)O)C(=O)O (loss of carbon dioxide): calculated barriers for 5 substituents R (gas phase, no zero-point energy; products apart; closed-shell steps only; lowest routes found; machine-learned potential, ±0.4 kcal/mol)

R = 2-oxopropyl: CC(=O)CC(C(=O)O)C(=O)O → CC(=O)CCC(=O)O.O=C=O

| R | barrier (kcal/mol) | reaction energy (kcal/mol) |
|---|---|---|
| oxiranyl | 72.7 | -9.1 |
| acetoxy | 73.4 | -11.1 |
| 2-hydroxyethyl | 73.8 | -9.1 |
| chloromethyl | 76.2 | -9.0 |
| 2-oxopropyl | 78.4 | -8.2 |